Computed reactions and their energies (gas phase, electronic energies; relative to the pair in contact; products in contact; closed-shell steps only; ±0.02 eV)

Reactions of C[C-](Br)C#N.N

| product | reaction energy (eV) | kind |
|---|---|---|
| C=CC#N.N.[Br-] | -1.65 | loss of bromide |

* * *

Reactions of C=CCOP(=O)(O)O.C=[N+]([O-])[O-]

| product | reaction energy (eV) | kind |
|---|---|---|
| [CH2-]N1OCC(COP(=O)(O)O)O1 | 1.89 | [3+2] cycloaddition |

* * *

Reactions of C/C=C1/C=CC=[S+]1.O

| product | reaction energy (eV) | kind |
|---|---|---|
| CC(O)c1ccc[sH+]1 | 0.94 | addition |
| C/C=C1/[CH+]CC(O)S1 | 1.08 | addition |
| CCC1=[S+]C(O)C=C1 | 0.35 | addition |